Computed reactions, easiest found (electronic energies, gas phase; products in contact; machine-learned potential, ±0.6 kcal/mol)

reaction, barrier, reaction energy (kcal/mol)
CCC/C(Cl)=[O+]/COC>>C=[O+]COC(Cl)CCC,31.0,13.4
CCC/C(Cl)=[O+]/COC>>C=O.CCC/C(Cl)=[O+]\C,57.5,9.8
CCC/C(Cl)=[O+]/COC>>CC/C=C(/Cl)[OH+]COC,74.4,25.4